Ring closure (ring of 4), calculated barrier (electronic energies, gas phase; closed-shell steps only)

barrier in kJ/mol
- C/C(F)=N\C(=S)C(=S)C#N → CC1(F)N=C(C(=S)C#N)S1: 96 ± 3
- C/C(N)=C(/N)N=N → CC1(N)NN=C1N: 137 ± 2
- C=C=C(C)C(=C)C(C)Cl → C=C1CC(C(C)Cl)=C1C: 148 ± 3
- C=C(Br)/C(F)=C1/NO1 → FC1=C(Br)CC12NO2: 156 ± 3
- CC(C)=C(C)/C(C)=C/C(C)O → CC1=C(C)C(C)(C)[C@@H]1[C@@H](C)O: 170 ± 2
- C=C(C)C(=C)C#N → CC1=C(C#N)CC1: 181 ± 2
- C/C=N/C=C(\C)OC → CO[C@@]1(C)C=N[C@@H]1C: 185 ± 2
- C=N/C(Cl)=C(/C)N(N)[SiH3] → CC1(N(N)[SiH3])CN=C1Cl: 186 ± 3
- C=CC(=C)C(C)CS → CC(CS)C1=CCC1: 194 ± 2
- C=C/C(SC)=C(/N)O → CSC1=CCC1(N)O: 210 ± 2
- ClC(Cl)=C=C(Cl)N1CC1 → ClC1=[C-]C(Cl)(Cl)[N+]12CC2: 214 ± 3
- [N-]=[N+]=CN → C1=N[N-][NH2+]1: 235 ± 1